Calculated start, saddle point and product (electronic energies, gas phase; ±0.02 eV)

NCC=C=C=C=O → C#CC=C=O.C=N

Start (Å)
N -0.4 1.1 1.4
C -1.1 -0.2 1.2
C -0.7 -1.0 -0.0
C 0.3 -0.6 -0.8
C 1.3 -0.2 -1.6
C 2.1 0.2 -2.4
O 2.9 0.6 -3.2
H 0.5 0.9 1.6
H -0.6 1.7 0.6
H -2.2 0.0 1.1
H -1.0 -0.8 2.1
H -1.2 -1.9 -0.2

Saddle point (Å), 1.79 eV above the start
N 0.0 1.1 1.1
C -1.0 0.3 1.3
C -0.6 -1.8 -0.2
C 0.0 -1.0 -0.9
C 0.7 0.2 -1.2
C 1.5 0.6 -2.1
O 2.2 1.1 -2.9
H 0.8 0.9 1.7
H 0.3 1.1 0.0
H -1.8 0.3 0.7
H -1.0 -0.3 2.2
H -1.1 -2.7 0.1

Product (Å), 0.59 eV from the start
N 0.4 1.2 1.8
C -0.7 0.5 2.0
C -0.7 -2.2 -1.2
C -0.1 -1.1 -1.2
C 0.6 0.1 -1.2
C 1.0 0.6 -2.4
O 1.4 1.1 -3.4
H 0.8 1.6 2.7
H 0.9 0.6 -0.3
H -1.1 0.0 1.2
H -1.2 0.5 3.0
H -1.3 -3.1 -1.1

Bond lengths, start to saddle to product (Å; atoms in order): N1–H9 1.01, 1.13, 2.25; C2–C3 1.52, 2.64, 4.17; C5–H9 3.45, 1.60, 1.09